Isomers by computed energy, kJ/mol (gas phase, no zero-point energy; best shapes found; ±2 kJ/mol)

C/C(CCl)=C(\Cl)N=C=S < C[C@@H]1[C@H](Cl)[C@@]1(Cl)N=C=S < C=C(C)/C(Cl)=N\C(=S)Cl
0, 64, 65

C1=C\CCCC/N=C/1 < C1=CN2CCCCC12 < C=CCCC1CC=N1
0, 17, 34

CCC(F)OS(C)(=O)=O < CC(CF)OS(C)(=O)=O < C=S(=O)(O)OC(C)CF
0, 27, 234

C/C=N/C(C)C(=N)O < CCN(C#N)C(C)O < C[C@@H](O)N1C(=N)[C@@H]1C
0, 26, 135